Loss of hydrogen chloride: 12 computed examples (gas phase, electronic energies; closed-shell steps only; machine-learned potential)

(barrier; kcal/mol)
CC[C@@H](CON)[C@](O)(Cl)CN | CCC(CON)C(=O)CN.Cl | 31.1 ± 0.8
CN1CCC(C)(Cl)S1 | C=C1CCN(C)S1.Cl | 33.2 ± 0.6
CC(C)=C1CC1(O)Cl | CC(C)=C1CC1=O.Cl | 37.1 ± 0.6
CCC[B-](Cl)(C=[NH2+])CC | CCCB(C=N)CC.Cl | 44.6 ± 0.7
CN[C@@H](O)C[C@@H](C)Cl | C=CCC(O)NC.Cl | 55.1 ± 0.6
C[C@@H](Cl)[C@H]1C[C@H]1C=S | C=C[C@H]1C[C@H]1C=S.Cl | 57.6 ± 0.6
C/N=C(\C(F)=C(\O)Cl)C(C)C | C/N=C(\C(F)=C=O)C(C)C.Cl | 57.9 ± 0.8
S=C[C@@H]1CC[C@H]1Cl | Cl.S=CC1=CCC1 | 59.9 ± 0.5
C[C@@H](Cl)[C@H]1C[C@H]1C=S | C/C=C1\CC1C=S.Cl | 64.6 ± 0.6
CCP1C(Cl)[NH+]1[BH2-]/C(C)=C(/C)S | CCP1=C[N+]=1[BH2-]/C(C)=C(/C)S.Cl | 65.0 ± 0.9
NC(CCl)NS | C=C(N)NS.Cl | 66.7 ± 0.4
S=CC[C@@H]1C[C@H]1Cl | Cl.S=CCC1=CC1 | 79.1 ± 0.5